Isomers, calculated energies in kcal/mol (gas phase, electronic energies; best shapes found)

| isomer | energy |
|---|---|
| C/C(N=S)=[NH+]\SC#C[O-] | 0.0 |
| CC1(N=S)NSC1=C=O | 0.8 ± 2.1 |
| CC(C#C[O-])(N=S)[NH+]=S | 32.6 ± 2.1 |

| isomer | energy |
|---|---|
| Cl[BH-]1CC=[NH+]1 | 0.0 |
| ClC1CBN1 | 7.1 ± 0.3 |
| B=NC(C)Cl | 10.3 ± 0.3 |
| ClC1=[NH+][BH2-]C1 | 29.2 ± 0.3 |

| isomer | energy |
|---|---|
| CC(=N)C(C)(Cl)CF | 0.0 |
| C=C(CF)C(C)(N)Cl | 4.4 ± 0.6 |
| C[C@@]1(CF)N[C@]1(C)Cl | 16.5 ± 0.6 |

| isomer | energy |
|---|---|
| COC(Cl)(OC)C(C)=O | 0.0 |
| COC(Cl)(CC=O)OC | 0.9 ± 0.6 |
| COC1(OC)OCC1Cl | 15.0 ± 0.6 |
| COC1(OC)OC1CCl | 20.8 ± 0.7 |
| COC(Cl)(OC)C1CO1 | 24.9 ± 0.6 |

| isomer | energy |
|---|---|
| C/C(OP)=C(\C#N)N(C)C | 0.0 |
| CN(C)C(=C=N)C1(C)OP1 | 30.9 ± 0.7 |
| C/C(=[O+]/[PH-])C(C#N)N(C)C | 34.5 ± 0.7 |
| CC(O[PH-])C(C#N)=[N+](C)C | 35.4 ± 2.2 |
| CN(C)C1=C=NC1(C)OP | 68.8 ± 0.7 |

| isomer | energy |
|---|---|
| CCC1CC(C)(C)CN1 | 0.0 |
| C=NC(CC)CC(C)C | 12.7 ± 0.6 |
| CCC1[CH-]C(C)(C)C[NH2+]1 | 68.6 ± 0.6 |

| isomer | energy |
|---|---|
| O=C([O-])CC(F)F | 0.0 |
| [O-]/C(O)=C\C(F)F | 15.7 ± 0.5 |
| [O-]/C(O)=C/C(F)F | 16.5 ± 0.5 |

| isomer | energy |
|---|---|
| C/N=C(/C)C1=NCC=C1O | 0.0 |
| C/N=C(/C)[N+]1=CC([O-])=CC1 | 24.9 ± 0.7 |
| C=CC(O)=C=N/C(C)=N\C | 31.9 ± 0.7 |
| C/N=C(/C)N1[C]C(O)=CC1 | 33.4 ± 0.7 |

| isomer | energy |
|---|---|
| Cc1nc(N)c(C)o1 | 0.0 |
| C=C1OC(C)N=C1N | 9.0 ± 0.6 |
| C=C1OC(C)NC1=N | 17.1 ± 0.6 |
| C=C/N=C(/N)C(C)=O | 21.5 ± 0.6 |

| isomer | energy |
|---|---|
| O=C([O-])CCCO | 0.0 |
| [O-]/C(O)=C\CCO | 23.8 ± 0.3 |
| [O-]C1(O)CCCO1 | 29.9 ± 0.3 |
| O=C(O)C[CH-]CO | 50.2 ± 0.3 |